[1,5] shift of a group, calculated (electronic energies, gas phase; closed-shell steps only)

barrier in eV
C=C/N=C(/CN)ON | NC/C=N\C(=O)CN | 1.72 ± 0.09
CCC1C=CC=C(C)C1 | CCC1(C)C=CC=CC1 | 2.54 ± 0.02
CN=C=NC#CN | CC(N)=C=NC#N | 2.55 ± 0.09
CC1=NC(=O)CS1 | CC(=S)/N=C1\CO1 | 2.64 ± 0.02
COC1C(C)=C1C=N | CON/C=C1C=C\1C | 3.55 ± 0.03
C=C(C)/C(Cl)=C(/N)C#CC | C=C=C(Cl)C(N)=C=C(C)C | 3.74 ± 0.03